Computed reactions, easiest found (gas phase, no zero-point energy; products apart, ions in contact; machine-learned potential)

product, barrier, reaction energy (kcal/mol)

C=CSC(C=C)S(C)=O
C=CS/C=C\COSC	26 ± 1	4 ± 1
CS(=O)/C=C\CCC=S	31 ± 1	0 ± 1
C=CS/C=C\C.C=S=O	43 ± 1	14 ± 1
C=CS[C-](C=C)[S+](C)O	44 ± 1	19 ± 1
C=C[S-].C[S+]1C=CCO1	51 ± 1	45 ± 1
C=CSC(C=C)[S+]([CH2-])O	55 ± 1	30 ± 1
CS(=O)C1=CCCCS1	62 ± 1	-25 ± 1
C=CC1SCCO[S+]1[CH2-]	68 ± 1	16 ± 1

C/N=C1\NC(P)S1
C/N=C([S-])\[NH+]=C/P	35 ± 1	20 ± 1
C/N=C(\N)SC=P	50 ± 1	-7 ± 1
CNC(=S)NC=P	56 ± 1	-19 ± 1

C[B-]1([NH+]2C=NCC2)COC1=S
CB(COC=S)N1C=NCC1	40 ± 1	-28 ± 1

CC1=C(P)CCC1C
C[C@@H]1CC[C@@H]2P[C@]12C	54 ± 2	-2 ± 1
C[C@@H]1CCC(=P)[C@H]1C	67 ± 1	2 ± 1
C.CC1=CCC=C1P	79 ± 1	17 ± 1
C[C@@]12C[C@@H]1CC[C@H]2P	87 ± 2	16 ± 1
CCC(C)C(C)=C=P	87 ± 1	25 ± 1
C=C(P)C(C)=C(C)C	96 ± 1	20 ± 1

C=NC(C)(Cl)C(C)=N
CC(=N)/C(C)=N/CCl	36 ± 1	-2 ± 1
C=C1NCNC1(C)Cl	64 ± 1	-5 ± 1
C=NC(C)Cl.CC#N	91 ± 1	5 ± 1

CC1CON1[SiH3]
CC1CO[SiH2]N1	34 ± 2	-94 ± 1
C=CCON[SiH3]	69 ± 1	-4 ± 1